Calculated reaction energies (electronic energies, gas phase; relative to separate molecules; from a machine-learned potential, ±3 kJ/mol)

{
 "reactant": "C=CCC(C)=N.C=[N+](C)[O-]",
 "reactions_kj_mol": [
  {
   "product": "CC(=N)CC1CCN(C)O1",
   "reaction_energy": -141,
   "type": "[3+2] cycloaddition"
  },
  {
   "product": "C=CCC1(C)NCN(C)O1",
   "reaction_energy": -105,
   "type": "[3+2] cycloaddition"
  }
 ]
}

* * *

{
 "reactant": "C=CCC(C)=N.O=[O+][O-]",
 "reactions_kj_mol": [
  {
   "product": "CC(=N)CC1COOO1",
   "reaction_energy": -238,
   "type": "[3+2] cycloaddition"
  }
 ]
}

* * *

{
 "reactant": "CC(=N)c1ccc(N)cc1.O=[O+][O-]",
 "reactions_kj_mol": [
  {
   "product": "CC(=N)C1=C[C@@H]2OOO[C@]2(N)C=C1",
   "reaction_energy": -109,
   "type": "[3+2] cycloaddition"
  },
  {
   "product": "CC1(c2ccc(N)cc2)NOOO1",
   "reaction_energy": -100,
   "type": "[3+2] cycloaddition"
  }
 ]
}